Easiest reactions found, calculated (electronic energies, gas phase; products apart; closed-shell steps only; from a machine-learned potential)

{
 "reactant": "CC1=NCC(O)N1C",
 "reactions_kj_mol": [
  {
   "product": "CN/C(C)=N\\CC=O",
   "reaction_energy": 49,
   "barrier": 193,
   "error": 2
  },
  {
   "product": "C/N=C(\\C)NCC=O",
   "reaction_energy": 43,
   "barrier": 202,
   "error": 2
  },
  {
   "product": "Cc1nccn1C.O",
   "reaction_energy": -13,
   "barrier": 226,
   "error": 3,
   "type": "loss of water"
  },
  {
   "product": "C=C1NCC(O)N1C",
   "reaction_energy": 44,
   "barrier": 295,
   "error": 2,
   "type": "[1,3] hydrogen shift"
  },
  {
   "product": "C/N=C(C)/N=C\\CO",
   "reaction_energy": 107,
   "barrier": 328,
   "error": 2
  },
  {
   "product": "C.CC1=NC(O)C=N1",
   "reaction_energy": 69,
   "barrier": 343,
   "error": 9,
   "type": "loss of methane"
  },
  {
   "product": "C/N=C(/C)N(C)C=O",
   "reaction_energy": 22,
   "barrier": 364,
   "error": 2
  }
 ]
}


{
 "reactant": "CCCC1CCN(C)S1",
 "reactions_kj_mol": [
  {
   "product": "CCCC(S)C/C=N/C",
   "reaction_energy": 0,
   "barrier": 268,
   "error": 9
  },
  {
   "product": "CC/C=C\\CCN(C)S",
   "reaction_energy": 75,
   "barrier": 271,
   "error": 3
  },
  {
   "product": "CCCC(=S)CCNC",
   "reaction_energy": 15,
   "barrier": 283,
   "error": 3
  },
  {
   "product": "C=CC(CCC)SNC",
   "reaction_energy": 54,
   "barrier": 309,
   "error": 3
  }
 ]
}